Computed barriers for different R in [R]C=CCC=O (gas phase, no zero-point energy; closed-shell steps only; lowest routes found; machine-learned potential)

R = cyclobutyl: O=CC/C=C/C1CCC1 → C1=CC(C2CCC2)OC1

barrier, kJ/mol
O=CC/C=C/Cl → ClC1C=CCO1: 263 ± 9
O=CC/C=C/Br → BrC1C=CCO1: 265 ± 9
O=CC/C=C/C1CC1 → C1=CC(C2CC2)OC1: 265 ± 1
O=CC/C=C/C1CCC1 → C1=CC(C2CCC2)OC1: 269 ± 2
CC(C)/C=C/CC=O → CC(C)C1C=CCO1: 272 ± 1
C=CC/C=C/CC=O → C=CCC1C=CCO1: 272 ± 1
O=CC/C=C/CC(=O)O → O=C(O)CC1C=CCO1: 278 ± 8
O=CC/C=C/c1ccc(F)cc1 → Fc1ccc(C2C=CCO2)cc1: 290 ± 9